[1,3] shift of a group: 15 computed examples (gas phase, electronic energies; closed-shell steps only)

barrier, reaction energy in kJ/mol
S=CC1CO1 | C1=CSCO1 | 187 ± 1 | -84 ± 2
CC(=O)NC=S | CC(=N)OC=S | 208 ± 2 | 93 ± 2
CC1CN/C1=N/OC#CBr | CC1CN/C1=N/C(Br)=C=O | 73 ± 9 | -288 ± 3
FC(=C=S)C1(Br)CS1 | FC1=C(Br)CSC1=S | 81 ± 3 | -172 ± 2
CS(=O)(=O)[C@H]1CC[C@H](CN)C1=O | CS1(=O)=CCCC(CN)C(=O)O1 | 223 ± 4 | 192 ± 4
Cc1ccc([C@H]2CC[C@H]([N+](=O)[O-])C2=O)cc1 | Cc1ccc(C2CCC=[N+]([O-])OC2=O)cc1 | 193 ± 5 | 50 ± 5
CCC(CC)=C(F)SCl | CCC(Cl)(CC)C(F)=S | 173 ± 9 | -42 ± 3
CCSC(=O)SCC | CCOC(=S)SCC | 266 ± 2 | 62 ± 2
CC#C[C@H]1CC[C@H]([N+](=O)[O-])C1=O | CC#CC1CCC=[N+]([O-])OC1=O | 201 ± 4 | 53 ± 4
CC1(C[SiH3])C=N1 | CC1=NC1C[SiH3] | 343 ± 2 | -19 ± 2
C=C=C(C)C1(O)CC1=S | C=C1C(=S)CC(O)=C1C | 125 ± 3 | -261 ± 3
CS(=O)C1CCCC1=O | C[S+]1C=C([O-])CCCO1 | 353 ± 3 | 136 ± 3
CCOC(=N)F | CCNC(=O)F | 241 ± 2 | -90 ± 2
NCO/C(F)=C(/O)Cl | NCC(O)(Cl)C(=O)F | 149 ± 2 | -150 ± 2
O=C1[C@H](B(O)O)CC[C@H]1F | OB(O)OC1=CCCC1F | 177 ± 3 | -58 ± 3